Isomers by computed energy, kJ/mol (gas phase, electronic energies; best shapes found; machine-learned potential)

C=C1CCC(C)B1CN  0
C=[NH+][BH-]1C(=C)CCC1C  19 ± 3
C=C(BCN)C/C=C/C  96 ± 3

C#CP1OC(=S)C(Br)C1=C  0
C#CP1OC(S)=C(Br)C1=C  10 ± 3
C#CP(=[OH+])=C1CC([S-])=C1Br  61 ± 3
C#CP(O)C(=C)C(Br)=C=S  73 ± 3
C=C1C(Br)=C([S-])C=C=P1=[OH+]  127 ± 9

C=C(CN=C=O)COC  0
C=C(COC)COC#N  104 ± 3
COCC1=CN[C]OC1  164 ± 3

C=C(C)C1(C)C=CCCC1  0
C=CC/C=C\C(C)=C(C)C  83 ± 2
C=CCC(C)(C=C)C(=C)C  102 ± 2

[O-]/[NH+]=C\C1=CCC(CO)C1=S  0
C=C/C(=C/NO)C(=S)/C=C\O  60 ± 3
C=CC1(C=N)/C(=C/CO)S1=O  109 ± 3
C=CC1=CNOS/C1=C\CO  127 ± 3
C=CC(=C/[NH-])/C(=C/CO)[S+]=O  135 ± 9

C[C@H]1CCO[C@]1(C)N  0
C[C@H]1CCOC[C@H]1N  28 ± 2
CC(=N)C(C)CCO  43 ± 2
C=C(N)C(C)CCO  60 ± 2
[CH-]=C([NH3+])C(C)CCO  356 ± 2

CC1=CC(C)(C)OC1CF  0
CC(=O)CC/C(C)=C\CF  6 ± 3
CC(=O)CC/C(C)=C/CF  11 ± 3
C=C(C)OC(CF)C(=C)C  83 ± 3

N=C1[C@H]2CN[C@@H]1CC=N2  0
N=C1CC=N[C@H]2C[C@@]12N  27 ± 3
N[C@H]1C2=NC[C@H]1N=CC2  123 ± 3
NC1=C2CC=NC1CN2  159 ± 3

N#CC(=O)NNC(O)N=O  0
N#C[C@]1(O)NN[C@H](N=O)O1  27 ± 3
N#CC(=O)OC(N=O)NN  33 ± 3
N#C[C@]1(O)[NH+]=N[C@H](N[O-])O1  91 ± 3

C=CCC(C)C(=O)C=O  0
C=CC/C=C(\C=O)OC  82 ± 2
COC1=COC[C@H]2C[C@@H]12  99 ± 2
C=C[C@H]1C[C@@]1(C=O)OC  102 ± 2
C=CO/C=C(\C=C)OC  145 ± 2
C=C1CC1/C(=C\O)OC  191 ± 2